Calculated reactions, lowest barriers found (electronic energies, gas phase; relative to separate molecules; ±3 kJ/mol)

O=CS.S=C(Br)C1CS1

| product | reaction energy (kJ/mol) | barrier (kJ/mol) |
|---|---|---|
| S=CO[C@](S)(Br)[C@@H]1CS1 | -6 | 84 |
| OC(S)S/C(Br)=C1\CS1 | 18 | 151 |